Calculated reactions, lowest barriers found (electronic energies, gas phase; reactants and products apart; closed-shell steps only; ±2 kJ/mol)

C=C[C@@](C)(Br)[C@@H](N)S

| product | barrier (kJ/mol) | reaction energy (kJ/mol) |
|---|---|---|
| C=C[C@@](C)(Br)[C@@H]([NH3+])[S-] | 135 | 70 |
| C=CC(C)(Br)C=N.S | 179 | 76 |
| C/C=C(/C)Br.NC=S | 187 | 23 |
| Br.C=C/C(C)=C(\N)S | 196 | 57 |
| C/C=C(\C)Br.N=CS | 215 | 75 |
| C[C@]1([C@@H](N)S)C[C@@H]1Br | 215 | 35 |
| C=C[C@@H](CBr)[C@@H](N)S | 282 | 16 |
| C=CC(C)Br.NC=S | 306 | 33 |

C[C@@]1(CN)[C@H](O)N1O

| product | barrier (kJ/mol) | reaction energy (kJ/mol) |
|---|---|---|
| C/C(=C/N)C(O)NO | 237 | -50 |
| CC1(CN)C(O)[NH+]1[O-] | 255 | 74 |
| CC1(CN)N=C1O.O | 302 | -62 |

C=C(O)N(CC)CC(O)S

| product | barrier (kJ/mol) | reaction energy (kJ/mol) |
|---|---|---|
| C=C(O)N(CC)CC=S.O | 150 | 59 |
| CCN1C[C@@H](S)O[C@@]1(C)O | 165 | -70 |
| C=C(O)N(CC)CC=O.S | 206 | 56 |
| C/C(O)=N/CC(O)S.C=C | 227 | 35 |
| C/C(O)=N\CC(O)S.C=C | 255 | 33 |
| C=C(O)[NH+](CC)C[C-](O)S | 265 | 245 |
| C=C(O)N(C)CC.OC=S | 304 | 45 |
| C=C.C=C(O)NCC(O)S | 322 | 84 |

C=CN(C)C.CS(=O)(=O)C1=CC(=O)OC1=O

| product | barrier (kJ/mol) | reaction energy (kJ/mol) |
|---|---|---|
| C[N+](C)=CCC1C(=O)OC(=O)C1=S(C)(=O)[O-] | -4 | -85 |